Addition, calculated reaction energy (electronic energies, gas phase; relative to separate molecules; closed-shell steps only; from a machine-learned potential, ±0.8 kcal/mol)

reaction energy in kcal/mol
CC1C=CCO1.OC1=NCC1 → C[C@H]1OCC[C@@H]1N1CCC1=O: -38.8
CC1(C=O)CN1.N=CC(N)C=O → C[C@]1([C@H](O)/N=C/[C@@H](N)C=O)CN1: -15.1
C/C(=C\S)CS.N=c1cc[nH]s1 → C/C(=C/S)[C@H](S)[C@]1(N)C=CNS1: -8.9
C=COC#CC.C[SiH2]C=C=N → C=C=C(OC=C)C(=N)C[SiH2]C: -36.6
C=C(O)C=C=N.C[SiH](C)CO → C/C(O)=C\C(=N)[Si](C)(C)CO: -36.9
C/N=C(\S)Cl.OC1(CCl)CO1 → CN[C@](S)(Cl)O[C@]1(CCl)CO1: -5.3
C=NCC(C)F.OC1(F)CBC1 → CC(F)CNCOC1(F)CBC1: -14.7
C/C(=C\S)CS.N=c1cc[nH]s1 → C=C(CS)[C@H](S)[C@H]1CC(=N)SN1: -13.3
CC1C=CCO1.OC1=NCC1 → C[C@H]1OC=C[C@H]1[C@]1(O)CCN1: -17.5
CC(Br)OC=O.NC1=CCC=C1 → CC(Br)OCOC1(N)C=CC=C1: 11.9
C=NOCN.N=c1oocc1Br → C=NOCN[C@H]1OOC(=N)[C@@H]1Br: -15.7
CC1CCBO1.O=C=CSC=S → C[C@]1([C@H](S)SC=C=O)CCBO1: -19.3
C=C=CCON.NCP → C/C(=C/CON)PCN: -40.7
C1CN=NC1.O=CC1CCC1 → O[C@H](C1CCC1)[C@@H]1CCN=N1: -16.2
CC(Br)OC=O.NC1=CCC=C1 → C[C@](Br)(OC=O)[C@H]1CCC=C1N: -18.9